Calculated reactions, lowest barriers found (gas phase, electronic energies; reactants and products apart; ±0.7 kcal/mol)

reactant: C=NC(=N)CC.CNCCOC
product: CC/C(N)=N/CCNCCOC
barrier: 41.7 kcal/mol
reaction energy: -27.2 kcal/mol

reactant: C=NC(=N)CC.CNCCOC
product: CC/C(N)=N/CC(CNC)OC
barrier: 42.5 kcal/mol
reaction energy: -32.4 kcal/mol

reactant: C=NC(=N)CC.CNCCOC
product: C=N[C@](N)(CC)[C@H](COC)NC
barrier: 82.2 kcal/mol
reaction energy: -17.1 kcal/mol


reactant: C/N=C(\C)CC(=O)/C(O)=C\O
product: C/N=C(\C)C/C(O)=C(\O)C=O
barrier: 11.0 kcal/mol
reaction energy: 1.0 kcal/mol


reactant: C[C@H]1CO[C@]1(S)CF
product: CC(CO)C(=S)CF
barrier: 31.9 kcal/mol
reaction energy: -8.6 kcal/mol

reactant: C[C@H]1CO[C@]1(S)CF
product: C/C=C(\S)CF.C=O
barrier: 54.3 kcal/mol
reaction energy: 12.1 kcal/mol

reactant: C[C@H]1CO[C@]1(S)CF
product: C=CC.O=C(S)CF
barrier: 59.7 kcal/mol
reaction energy: 0.7 kcal/mol

reactant: C[C@H]1CO[C@]1(S)CF
product: CC1CO/C1=C/F.S
barrier: 62.2 kcal/mol
reaction energy: 25.4 kcal/mol

reactant: C[C@H]1CO[C@]1(S)CF
product: CC(CS)C(=O)CF
barrier: 74.8 kcal/mol
reaction energy: -19.5 kcal/mol